Calculated reactions, lowest barriers found (electronic energies, gas phase; relative to separate molecules; products apart, ions in contact; closed-shell steps only)

{"reactant": "BO.COCS(=O)(=O)Cl", "reactions_kj_mol": [{"product": "COC[SH](=O)(Cl)OBO", "reaction_energy": 22, "barrier": 99, "error": 3, "type": "addition"}, {"product": "COCS(=O)OBO.Cl", "reaction_energy": -158, "barrier": 121, "error": 3}, {"product": "BOS(=O)(=O)COC.Cl", "reaction_energy": 1, "barrier": 163, "error": 3}]}

* * *

{"reactant": "BO.CC#CCS(=O)(=O)Cl", "reactions_kj_mol": [{"product": "C/C(BO)=C\\CS(=O)(=O)Cl", "reaction_energy": -206, "barrier": 72, "error": 3, "type": "addition"}, {"product": "CC#CC[SH](=O)(Cl)OBO", "reaction_energy": 33, "barrier": 109, "error": 4, "type": "addition"}, {"product": "CC#CCS(=O)OBO.Cl", "reaction_energy": -170, "barrier": 172, "error": 3}, {"product": "BOS(=O)(O)(Cl)CC#CC", "reaction_energy": 150, "barrier": 189, "error": 3, "type": "addition"}, {"product": "CC#CC.O=S(Cl)OBO", "reaction_energy": -184, "barrier": 224, "error": 3}, {"product": "BO/C(C)=C/CS(=O)(=O)Cl", "reaction_energy": -121, "barrier": 231, "error": 3, "type": "addition"}]}

* * *

{"reactant": "BO.O=S(=O)(Cl)CO", "reactions_kj_mol": [{"product": "O=[SH](Cl)(CO)OBO", "reaction_energy": -9, "barrier": 102, "error": 3, "type": "addition"}, {"product": "O=S(=O)(Cl)COBO.[H][H]", "reaction_energy": -112, "barrier": 103, "error": 2}, {"product": "O=[SH](=O)CO.OBCl", "reaction_energy": -112, "barrier": 159, "error": 3}, {"product": "BOS(=O)(O)(Cl)CO", "reaction_energy": 160, "barrier": 176, "error": 2, "type": "addition"}, {"product": "O=S(=O)(Cl)C(O)BO.[H][H]", "reaction_energy": -3, "barrier": 185, "error": 2}]}

* * *

{"reactant": "CC(=O)NCS(=O)(=O)Cl.NO", "reactions_kj_mol": [{"product": "CC(=O)NO.NCS(=O)(=O)Cl", "reaction_energy": -3, "barrier": 200, "error": 3}]}

* * *

{"reactant": "N#CCS(=O)(=O)Cl.NO", "reactions_kj_mol": [{"product": "Cl.N#CCS(=O)(=O)NO", "reaction_energy": -34, "barrier": 93, "error": 3}, {"product": "N#CCS(=O)(O)(Cl)ON", "reaction_energy": 117, "barrier": 176, "error": 3, "type": "addition"}, {"product": "N=C(CS(=O)(=O)Cl)NO", "reaction_energy": -81, "barrier": 184, "error": 3, "type": "addition"}, {"product": "N#CCS(=O)(O)(Cl)NO", "reaction_energy": 140, "barrier": 195, "error": 3, "type": "addition"}, {"product": "N=C(CS(=O)(=O)Cl)ON", "reaction_energy": -68, "barrier": 208, "error": 3, "type": "addition"}]}

* * *

{"reactant": "CC(C)(C)CS(=O)(=O)Cl.NO", "reactions_kj_mol": [{"product": "CC(C)(C)CS(=O)(O)(Cl)ON", "reaction_energy": 135, "barrier": 170, "error": 3, "type": "addition"}, {"product": "CC(C)(C)CS(=O)(O)(Cl)NO", "reaction_energy": 160, "barrier": 212, "error": 4, "type": "addition"}]}

* * *

{"reactant": "NO.O=S(=O)(Cl)C[SiH3]", "reactions_kj_mol": [{"product": "Cl.O=S(=O)(C[SiH3])NO", "reaction_energy": -21, "barrier": 102, "error": 2}, {"product": "NO[SiH2]CS(=O)(=O)Cl.[H][H]", "reaction_energy": -76, "barrier": 165, "error": 2}, {"product": "NOS(=O)(O)(Cl)C[SiH3]", "reaction_energy": 128, "barrier": 181, "error": 3, "type": "addition"}, {"product": "O=S(=O)=C[SiH3].[Cl-].[NH3+]O", "reaction_energy": 57, "barrier": 192, "error": 2, "type": "loss of chloride"}, {"product": "O=S(O)(Cl)(C[SiH3])NO", "reaction_energy": 127, "barrier": 210, "error": 3, "type": "addition"}]}

* * *

{"reactant": "NO.O=S(=O)(Cl)CCl", "reactions_kj_mol": [{"product": "Cl.O=S(=O)(CCl)NO", "reaction_energy": -31, "barrier": 101, "error": 2}, {"product": "Cl.NOS(=O)(=O)CCl", "reaction_energy": -38, "barrier": 152, "error": 2}, {"product": "NOS(=O)(O)(Cl)CCl", "reaction_energy": 135, "barrier": 173, "error": 2, "type": "addition"}, {"product": "O=S(O)(Cl)(CCl)NO", "reaction_energy": 150, "barrier": 199, "error": 2, "type": "addition"}]}

* * *

{"reactant": "NCS(=O)(=O)Cl.NO", "reactions_kj_mol": [{"product": "C=N.O=S=O.[Cl-].[NH3+]O", "reaction_energy": -43, "barrier": 33, "error": 2}, {"product": "Cl.NCS(=O)(=O)NO", "reaction_energy": -14, "barrier": 79, "error": 2}, {"product": "NCS(=O)(O)(Cl)ON", "reaction_energy": 124, "barrier": 162, "error": 2, "type": "addition"}, {"product": "NCS(=O)(O)(Cl)NO", "reaction_energy": 139, "barrier": 190, "error": 2, "type": "addition"}, {"product": "C=N.Cl.NOS(=O)O", "reaction_energy": 78, "barrier": 208, "error": 2, "type": "loss of hydrogen chloride"}]}

* * *

{"reactant": "C=C(C)CS(=O)(=O)Cl.NO", "reactions_kj_mol": [{"product": "C=C(C)CS(=O)(=O)NO.Cl", "reaction_energy": -17, "barrier": 152, "error": 3}, {"product": "C=C(C)CS(=O)(O)(Cl)ON", "reaction_energy": 133, "barrier": 204, "error": 3, "type": "addition"}, {"product": "C=C(C)CS(=O)(O)(Cl)NO", "reaction_energy": 134, "barrier": 279, "error": 3, "type": "addition"}]}

* * *

{"reactant": "NO.O=S(=O)(Cl)Cc1ccc(C(F)(F)F)cc1", "reactions_kj_mol": [{"product": "NOS(=O)(O)(Cl)Cc1ccc(C(F)(F)F)cc1", "reaction_energy": 121, "barrier": 174, "error": 5, "type": "addition"}, {"product": "O=S(O)(Cl)(Cc1ccc(C(F)(F)F)cc1)NO", "reaction_energy": 128, "barrier": 205, "error": 5, "type": "addition"}]}

* * *

{"reactant": "NO.O=S(=O)(Cl)CB(O)O", "reactions_kj_mol": [{"product": "C=S(=O)(Cl)O[B-](O)(O)[NH2+]O", "reaction_energy": 27, "barrier": 158, "error": 3}, {"product": "Cl.NOS(=O)(=O)CB(O)O", "reaction_energy": -25, "barrier": 164, "error": 3}, {"product": "NOS(=O)(O)(Cl)CB(O)O", "reaction_energy": 157, "barrier": 198, "error": 3, "type": "addition"}, {"product": "Cl.O=S(=O)(C=[B-](O)O)[NH2+]O", "reaction_energy": 101, "barrier": 222, "error": 3}, {"product": "O=S(O)(CB(O)O)=[NH+]O.[Cl-]", "reaction_energy": 71, "barrier": 235, "error": 3}]}